Computed reactions and their energies (gas phase, electronic energies; reactants and products apart; closed-shell steps only; machine-learned potential)

From C=CC=C.O=C(O)Cc1ccccc1
* C=CC(C)OC(=O)Cc1ccccc1, ΔE = -14.4 ± 0.6 kcal/mol
* C=CC(C)O/C(O)=C/c1ccccc1, ΔE = 8.1 ± 0.6 kcal/mol

* * *

From BO.CC#CCC(=O)O
* CC#CCC(O)OBO, ΔE = -38.6 ± 0.6 kcal/mol
* BO/C(C)=C/CC(=O)O, ΔE = -26.5 ± 0.6 kcal/mol
* BO/C(=C/C)CC(=O)O, ΔE = -25.4 ± 0.6 kcal/mol

* * *

From C=C(BO)NC=C=O
* O=C1[C@H]2C[C@]1(BO)N2, ΔE = 24.9 ± 0.6 kcal/mol
* C=C1BOCN1.[C-]#[O+], ΔE = -8.7 ± 0.6 kcal/mol
* C/C(BO)=N/C=C=O, ΔE = -0.8 ± 0.6 kcal/mol
* C#CBO.N=CC=O, ΔE = 25.3 ± 0.6 kcal/mol
* O=C1CN=C(BO)C1, ΔE = -28.5 ± 0.6 kcal/mol

* * *

From CC(C)[C@]12C[C@H]1O2
* C=C(C=O)C(C)C, ΔE = -55.2 ± 0.3 kcal/mol
* C=CC(=O)C(C)C, ΔE = -56.4 ± 0.3 kcal/mol

* * *

From N#C[C@]1(Br)O[C@@H]1O
* N#CC(=O)C(O)Br, ΔE = -20.0 ± 0.5 kcal/mol
* N#CC(O)(Br)C=O, ΔE = -17.4 ± 0.5 kcal/mol
* N=C=C(Br)OC=O, ΔE = 5.5 ± 0.5 kcal/mol

* * *

From C=CO.O=C(O)Cc1ccc(Cl)cc1
* O=C(Cc1ccc(Cl)cc1)OCCO, ΔE = -12.0 ± 1.0 kcal/mol
* O=CCC1CC(CC(=O)O)=CC=C1Cl, ΔE = -0.4 ± 1.0 kcal/mol
* O=CCC1(Cl)C=CC(CC(=O)O)=CC1, ΔE = 0.3 ± 1.0 kcal/mol

* * *

From NN=C=C=C(N)Br
* Br.N=C=C=C=NN, ΔE = 18.1 ± 0.6 kcal/mol
* N=C(Br)C=C=NN, ΔE = -18.1 ± 0.5 kcal/mol
* N=C(Br)C#CNN, ΔE = 0.7 ± 0.5 kcal/mol
* [NH-]N=C=CC(=[NH2+])Br, ΔE = -5.8 ± 0.5 kcal/mol
* N/N=C(\N)C#CBr, ΔE = -7.1 ± 0.5 kcal/mol

* * *

From OC/C=C/C(F)(F)F
* FC(F)(F)CC1CO1, ΔE = 8.3 ± 0.6 kcal/mol
* O[C@H]1C[C@@H]1C(F)(F)F, ΔE = 4.0 ± 0.6 kcal/mol
* C=CC(O)C(F)(F)F, ΔE = -0.7 ± 0.6 kcal/mol
* C=C=CC(F)(F)F.O, ΔE = 23.5 ± 0.6 kcal/mol
* F.O/C=C\C=C(F)F, ΔE = 21.3 ± 0.6 kcal/mol
* F.OCC=C=C(F)F, ΔE = 48.1 ± 0.6 kcal/mol
* O=C/C=C/C(F)(F)F.[H][H], ΔE = 24.4 ± 0.6 kcal/mol
* C=CC(F)(F)F.C=O, ΔE = 20.1 ± 0.6 kcal/mol